Calculated start, saddle point and product (gas phase, electronic energies; ±0.03 eV)

CC=C=C=C(CCBr)OC → Br.C=CC(=C=C=CC)OC (loss of hydrogen bromide)

Start (Å)
C 0.502 -3.291 2.316
C 0.299 -1.839 2.631
C -0.013 -0.923 1.731
C -0.302 -0.037 0.876
C -0.643 0.837 -0.062
C -0.785 0.435 -1.508
C 0.541 0.514 -2.244
Br 0.315 0.026 -4.115
O -0.937 2.122 0.310
C -0.447 3.153 -0.535
H 1.504 -3.610 2.604
H 0.367 -3.483 1.254
H -0.206 -3.906 2.872
H 0.413 -1.523 3.660
H -1.149 -0.589 -1.548
H -1.528 1.065 -1.999
H 1.261 -0.184 -1.832
H 0.964 1.513 -2.250
H -0.808 4.083 -0.111
H 0.645 3.159 -0.542
H -0.820 3.058 -1.555

Saddle point (Å), 2.64 eV above the start
C -0.018 -3.042 2.889
C -0.250 -1.568 3.034
C -0.316 -0.741 2.005
C -0.353 0.040 1.012
C -0.365 0.759 -0.104
C -0.165 0.023 -1.387
C 0.833 0.274 -2.332
Br -0.871 1.288 -4.186
O -0.672 2.082 -0.048
C -0.004 2.970 -0.941
H 0.904 -3.336 3.391
H 0.054 -3.322 1.842
H -0.831 -3.606 3.346
H -0.363 -1.162 4.032
H -0.536 -0.994 -1.362
H -0.800 0.543 -2.361
H 1.057 -0.462 -3.089
H 1.411 1.185 -2.341
H -0.366 3.960 -0.687
H 1.076 2.935 -0.778
H -0.248 2.759 -1.981

Product (Å), 0.62 eV from the start
C -2.003 -2.671 2.505
C -1.568 -1.239 2.499
C -0.742 -0.696 1.618
C 0.045 -0.145 0.801
C 0.878 0.482 -0.031
C 1.528 -0.202 -1.135
C 2.371 0.390 -1.995
Br -0.950 0.685 -3.909
O 1.131 1.822 0.127
C 0.169 2.677 -0.497
H -1.668 -3.167 3.417
H -1.604 -3.212 1.651
H -3.091 -2.733 2.486
H -1.956 -0.592 3.279
H 1.297 -1.255 -1.235
H 0.117 0.473 -2.988
H 2.813 -0.177 -2.800
H 2.625 1.436 -1.894
H 0.023 3.535 0.154
H 0.544 3.012 -1.465
H -0.781 2.162 -0.630

Changing bonds at start, saddle and product (Å; atoms numbered as listed): C6–H16 1.09, 1.27, 2.43; C7–Br8 1.95, 2.72, 3.84; Br8–H16 2.99, 1.97, 1.42


CCC(CF)CC(C)=O → C=C(CC)CC(C)=O.F (loss of hydrogen fluoride)

Start (Å)
C 2.076 0.094 1.112
C 0.613 0.409 1.391
C -0.356 -0.604 0.782
C -1.773 -0.364 1.264
F -1.847 -0.673 2.620
C -0.278 -0.683 -0.741
C -0.620 0.580 -1.504
C -0.201 0.604 -2.951
O -1.199 1.515 -0.994
H 2.729 0.784 1.643
H 2.326 -0.917 1.438
H 2.317 0.172 0.052
H 0.447 0.416 2.469
H 0.364 1.406 1.026
H -0.081 -1.597 1.155
H -2.483 -1.013 0.747
H -2.075 0.672 1.142
H -0.958 -1.458 -1.112
H 0.717 -1.005 -1.054
H -0.454 -0.335 -3.444
H 0.883 0.712 -3.002
H -0.671 1.438 -3.462

Saddle point (Å), 2.63 eV above the start
C 2.093 0.141 1.109
C 0.675 0.674 1.278
C -0.393 -0.248 0.721
C -1.663 -0.231 1.306
F -1.372 -1.930 2.241
C -0.313 -0.609 -0.739
C -0.735 0.546 -1.636
C -0.268 0.488 -3.064
O -1.424 1.449 -1.215
H 2.811 0.812 1.578
H 2.197 -0.843 1.565
H 2.369 0.057 0.058
H 0.473 0.831 2.339
H 0.586 1.649 0.794
H -0.487 -1.317 1.440
H -2.526 -0.622 0.791
H -1.846 0.296 2.230
H -0.983 -1.442 -0.969
H 0.685 -0.943 -1.021
H -0.458 -0.499 -3.487
H 0.812 0.642 -3.089
H -0.758 1.254 -3.654

Product (Å), 0.22 eV from the start
C 1.805 0.363 1.221
C 0.387 0.931 1.290
C -0.658 0.028 0.697
C -1.720 -0.381 1.404
F 0.172 -2.800 1.634
C -0.478 -0.406 -0.730
C -0.537 0.733 -1.733
C -0.119 0.390 -3.140
O -0.899 1.846 -1.425
H 2.500 1.033 1.723
H 1.865 -0.614 1.700
H 2.145 0.254 0.192
H 0.122 1.135 2.328
H 0.350 1.882 0.757
H -0.329 -2.019 1.587
H -2.484 -1.008 0.963
H -1.861 -0.067 2.429
H -1.257 -1.119 -1.014
H 0.470 -0.933 -0.865
H -0.529 -0.570 -3.448
H 0.969 0.305 -3.173
H -0.436 1.174 -3.819

Changing bonds at start, saddle and product (Å; atoms numbered as listed): C3–H15 1.10, 1.29, 2.26; C4–F5 1.39, 1.96, 3.08; F5–H15 2.47, 1.34, 0.93